[1,3] hydrogen shift: 10 computed examples (gas phase, electronic energies; closed-shell steps only; ±0.6 kcal/mol)

(barrier, reaction energy; kcal/mol)
S=C1N=C[C@H]2C[C@@H]12>>SC1=C2CC2C=N1  66.3  35.1
CC(=O)CCCCF>>C/C(O)=C/CCCF  72.4  10.3
CC(=O)CCCCF>>C/C(O)=C\CCCF  69.2  11.6
C=CCCCCS(C)(=O)=O>>C=CCCCCS(=C)(=O)O  63.6  46.5
C=C(C)CCCC(N)=O>>C=C(C)CCCC(=N)O  46.5  12.2
C[Si]1(C)CCCC1=S>>C[Si]1(C)CCC=C1S  59.1  -2.3
BS[C@]1(N)COC[C@@H]1F>>BSC1([NH3+])COC[C-]1F  72.8  70.5
CCC[N+](=O)[O-]>>CC/C=[N+](/[O-])O  70.3  14.4
CSCCCS(C)(=O)=O>>CSCCC=S(C)(=O)O  63.8  41.5
CS(=O)(=O)CCCS(C)(=O)=O>>C=S(=O)(O)CCCS(C)(=O)=O  62.4  45.4